Computed barriers and reaction energies (gas phase, electronic energies; reactants and products apart; from a machine-learned potential, ±0.4 kcal/mol)

C(=[CH2:3])[OH:4].C[C:1](OCO)=[O:2]>>C[C:1](OCO)([OH:2])[CH2:3]C=[O:4]
broken O4–H5; formed C1–C3, O2–H5
reaction energy -5.2 kcal/mol; barrier 27.7 kcal/mol

C(=[CH2:5])[OH:6].CC([O:3][CH2:1][OH:2])=[O:4]>>C([CH3:5])=[O:6].CC(=[O:3])[OH:4].[CH2:1]=[O:2]
broken C1–O3, O2–H7, O6–H8; formed O4–H8, H7–C5
reaction energy 7.4 kcal/mol; barrier 28.3 kcal/mol

OCOC([CH3:1])=[O:2].O[CH:4]=[CH2:3]>>OCOC(=[CH2:1])[O:2][CH:4](O)[CH3:3]
broken C1–H5; formed O2–C4, H5–C3
reaction energy 9.0 kcal/mol; barrier 42.0 kcal/mol

CC(=O)OC[OH:1].O[CH:3]=[CH2:2]>>CC(=O)OC[O:1][CH:3](O)[CH3:2]
broken O1–H4; formed O1–C3, H4–C2
reaction energy -19.7 kcal/mol; barrier 47.3 kcal/mol